Easiest reactions found, calculated (gas phase, no zero-point energy; reactants and products apart; closed-shell steps only; machine-learned potential, ±3 kJ/mol)

Reactant: CCCC([SiH3])(CS)OCC
Product: CCCC(CS)[SiH2]OCC
Barrier: 231 kJ/mol
Reaction energy: -169 kJ/mol

Reactant: CCCC([SiH3])(CS)OCC
Product: C=C.CCCC(O)([SiH3])CS
Barrier: 304 kJ/mol
Reaction energy: 78 kJ/mol

Reactant: CCCC([SiH3])(CS)OCC
Product: C=S.CCCC([SiH3])OCC
Barrier: 319 kJ/mol
Reaction energy: 121 kJ/mol


Reactant: C/N=C(\Br)CN.CC/C=C(\C)Br
Product: CCCC(C)(Br)N(C)/C(Br)=C\N
Barrier: 162 kJ/mol
Reaction energy: -67 kJ/mol

Reactant: C/N=C(\Br)CN.CC/C=C(\C)Br
Product: CC[C@H](C/N=C(\Br)CN)[C@H](C)Br
Barrier: 370 kJ/mol
Reaction energy: -107 kJ/mol